Calculated reaction energies (gas phase, electronic energies; relative to separate molecules; ±3 kJ/mol)

reaction, reaction energy (kJ/mol)
CC(C)=C1OO1.N#CCCCl -> C=C(C)C1(C(=N)CCCl)OO1 | -67